Computed reactions and their energies (electronic energies, gas phase; reactants and products apart; from a machine-learned potential, ±0.8 kcal/mol)

**O=C1[C@@H]2CSS[C@H]12**
- C=CC(=O)C=S=S: energy change -2.4 kcal/mol
- O=C1C=CCSS1: energy change -29.9 kcal/mol
- O=C(C=S)C1CS1: energy change -4.5 kcal/mol
- C1=C2OC2CSS1: energy change 19.3 kcal/mol  ([1,3] shift of a group)
- O=C1SCC1C=S: energy change -18.0 kcal/mol

**CO/N=C(\Br)C(=O)/N=C1/CN1**
- CO/N=C(Br)/C(O)=N/C1=NC1: energy change 3.6 kcal/mol  ([1,5] hydrogen shift)

**C/C(F)=C(\SN)C(C)(C)CO**
- C=C(F)C(=S)C(C)(C)CO.N: energy change 9.8 kcal/mol  (loss of ammonia)
- C=O.CC(C)=C(SN)C(C)F: energy change 20.4 kcal/mol  (loss of formaldehyde)
- CC1(C)CO[C@](C)(F)[C@@H]1SN: energy change -19.1 kcal/mol
- C=C=C(SN)C(C)(C)CO.F: energy change 23.4 kcal/mol  (loss of hydrogen fluoride)
- CC(F)C(=S=N)C(C)(C)CO: energy change 20.1 kcal/mol  ([1,4] hydrogen shift)
- C/C(F)=C(\SN)C(C)C.C=O: energy change 19.9 kcal/mol  (loss of formaldehyde)

**C=C(N)C1NO1.N#CC=C1C=C1**
- N#C[C@H]1C[C@@](N)([C@@H]2NO2)[C@H]2C=C12: energy change -20.4 kcal/mol  ([4+2] cycloaddition)
- N#C[C@H]1C[C@](N)([C@@H]2NO2)[C@H]2C=C12: energy change -19.8 kcal/mol  ([4+2] cycloaddition)
- N#C[C@H]1C[C@@](N)([C@H]2NO2)[C@H]2C=C12: energy change -20.3 kcal/mol  ([4+2] cycloaddition)
- C=C(N)[C@]1([C@@H](C#N)C2=CC2)NO1: energy change -21.1 kcal/mol  (addition)
- C=C1C=C1.N#CC/C(N)=C1\NO1: energy change 21.1 kcal/mol